Easiest reactions found, calculated (gas phase, no zero-point energy; reactants and products apart; closed-shell steps only)

{
  "reactant": "COC(O)C1CC1",
  "reactions_kj_mol": [
    {
      "product": "CO.O=CC1CC1",
      "barrier": 182,
      "reaction_energy": 46,
      "error": 1,
      "type": "loss of methanol"
    },
    {
      "product": "CCCC(=O)OC",
      "barrier": 294,
      "reaction_energy": -150,
      "error": 1
    },
    {
      "product": "C=CCC(O)OC",
      "barrier": 296,
      "reaction_energy": -32,
      "error": 8
    },
    {
      "product": "COC=C1CC1.O",
      "barrier": 311,
      "reaction_energy": 117,
      "error": 1,
      "type": "loss of water"
    },
    {
      "product": "CO.OC=C1CC1",
      "barrier": 317,
      "reaction_energy": 134,
      "error": 1,
      "type": "loss of methanol"
    },
    {
      "product": "COC1(O)CCC1",
      "barrier": 421,
      "reaction_energy": -25,
      "error": 9
    }
  ]
}

* * *

{
  "reactant": "B[C@@]1(N=C=C)CCN[C@@H](C)C1",
  "reactions_kj_mol": [
    {
      "product": "BC(C)(CC/N=C/C)N=C=C",
      "barrier": 479,
      "reaction_energy": 55,
      "error": 3
    }
  ]
}

* * *

{
  "reactant": "BC/C(C=O)=N\\C#C",
  "reactions_kj_mol": [
    {
      "product": "[O-]/C=C1\\CBCC#[N+]1",
      "barrier": 73,
      "reaction_energy": -14,
      "error": 2
    },
    {
      "product": "O=CC1CBC=C=N1",
      "barrier": 143,
      "reaction_energy": -81,
      "error": 3
    },
    {
      "product": "O=CC1=NC=CBC1",
      "barrier": 154,
      "reaction_energy": -213,
      "error": 2
    },
    {
      "product": "B/C=C(/C=O)N=C=C",
      "barrier": 186,
      "reaction_energy": -34,
      "error": 2,
      "type": "[1,5] hydrogen shift"
    }
  ]
}

* * *

{
  "reactant": "FC1CSC1=S.O[C@H]1[C@@H]2[C@H](O)[C@H]12",
  "reactions_kj_mol": [
    {
      "product": "O[C@@H]1[C@@H]2[C@@H](O[C@@]3(S)SC[C@H]3F)[C@H]12",
      "barrier": 130,
      "reaction_energy": -33,
      "error": 4,
      "type": "addition"
    },
    {
      "product": "O[C@H]1[C@@H]2[C@H](OC(=S)[C@@H](F)CS)[C@H]12",
      "barrier": 160,
      "reaction_energy": -77,
      "error": 4
    },
    {
      "product": "O[C@@H]1[C@@H]2[C@@H](OS[C@@H]3SC[C@H]3F)[C@H]12",
      "barrier": 237,
      "reaction_energy": 14,
      "error": 4,
      "type": "addition"
    },
    {
      "product": "O[C@H]1[C@@H]2[C@H](OC(=S)SCCF)[C@H]12",
      "barrier": 322,
      "reaction_energy": -81,
      "error": 4
    }
  ]
}

* * *

{
  "reactant": "CCOC(C)(Cl)/C(N)=C(\\F)Cl",
  "reactions_kj_mol": [
    {
      "product": "C=C(OCC)/C(N)=C(\\F)Cl.Cl",
      "barrier": 131,
      "reaction_energy": 71,
      "error": 3,
      "type": "loss of hydrogen chloride"
    },
    {
      "product": "C/C(Cl)=C(/N)C(F)Cl.CC=O",
      "barrier": 230,
      "reaction_energy": 10,
      "error": 3,
      "type": "loss of acetaldehyde"
    },
    {
      "product": "C/C(Cl)=C(\\N)C(F)Cl.CC=O",
      "barrier": 240,
      "reaction_energy": 18,
      "error": 3,
      "type": "loss of acetaldehyde"
    },
    {
      "product": "C=C(Cl)/C(N)=C(\\F)Cl.CCO",
      "barrier": 303,
      "reaction_energy": 93,
      "error": 3,
      "type": "loss of ethanol"
    },
    {
      "product": "C/C(Cl)=C(\\N)C(C)(F)Cl.C=O",
      "barrier": 428,
      "reaction_energy": 48,
      "error": 9,
      "type": "loss of formaldehyde"
    }
  ]
}

* * *

{
  "reactant": "CSC/C(C)=C(/F)Cl",
  "reactions_kj_mol": [
    {
      "product": "C=C(C)C(F)Cl.C=S",
      "barrier": 194,
      "reaction_energy": 107,
      "error": 2
    },
    {
      "product": "CSC/C(Cl)=C(\\C)F",
      "barrier": 474,
      "reaction_energy": -2,
      "error": 2
    }
  ]
}